Calculated reactions, lowest barriers found (gas phase, electronic energies; products apart; from a machine-learned potential)

reaction, barrier, reaction energy (kJ/mol)
FC(F)(F)OC1CCCC1 -> C1=CCCC1.OC(F)(F)F | 230 ± 3 | +65 ± 3
FC(F)(F)OC1CCCC1 -> FC1CCCC1.O=C(F)F | 296 ± 3 | +46 ± 3
FC(F)(F)OC1CCCC1 -> C=CCCCOC(F)(F)F | 386 ± 9 | +72 ± 3
FC(F)(F)OC1CCCC1 -> F.FC1(F)O[C@@H]2CCC[C@H]21 | 455 ± 3 | +208 ± 3
FC(F)(F)OC1CCCC1 -> FC(F)F.O=C1CCCC1 | 456 ± 9 | +47 ± 3